Calculated reactions, lowest barriers found (gas phase, no zero-point energy; products apart; closed-shell steps only)

reaction, barrier, reaction energy (kcal/mol)
CN(C)[SiH2]F >> C[NH+](C)[SiH-]F  73.1 ± 0.4  +35.6 ± 0.4
CN(C)[SiH2]F >> C=NC.F[SiH3]  77.1 ± 0.4  +44.6 ± 0.3
CN(C)[SiH2]F >> CN1C[SiH]1F.[H][H]  86.4 ± 0.4  +52.8 ± 0.4
CN(C)[SiH2]F >> C.C/N=[SiH]\F  99.9 ± 0.4  +35.8 ± 0.3
CN(C)[SiH2]F >> CN[SiH](C)F  109.8 ± 2.1  -18.6 ± 0.3